Lowest calculated barriers found (electronic energies, gas phase; products apart)

C[C@]12C[C@@]1(O)O2
  C=C(C)C(=O)O   ΔE = -77.9 ± 0.2 kcal/mol, Ea = 14.8 ± 0.3 kcal/mol
  C=C(O)C(C)=O   ΔE = -65.9 ± 0.2 kcal/mol, Ea = 14.9 ± 0.3 kcal/mol
CC(=N)O[C@H](C)[C@@](C)(O)[SiH3]
  C[C@H]1O[C@](C)(N)O[C@@]1(C)[SiH3]   ΔE = -2.9 ± 0.7 kcal/mol, Ea = 39.4 ± 0.7 kcal/mol
  C[C@H]1O[C@H](C)N[SiH2][C@]1(C)O   ΔE = -19.4 ± 0.7 kcal/mol, Ea = 45.2 ± 0.8 kcal/mol
  CC#N.C[C@@H](O)[C@@](C)(O)[SiH3]   ΔE = 12.5 ± 0.7 kcal/mol, Ea = 67.9 ± 0.7 kcal/mol
  CC(=O)[SiH3].CCOC(C)=N   ΔE = 18.6 ± 0.7 kcal/mol, Ea = 94.1 ± 0.7 kcal/mol
C[C@H]1CSC[C@@]1(O)Cl
  CC1CSCC1=O.Cl   ΔE = 8.0 ± 0.6 kcal/mol, Ea = 33.2 ± 0.6 kcal/mol  (loss of hydrogen chloride)
  CC1CSC=C1O.Cl   ΔE = 19.4 ± 0.6 kcal/mol, Ea = 39.2 ± 0.6 kcal/mol  (loss of hydrogen chloride)
  CC1=C(Cl)CSC1.O   ΔE = 13.7 ± 0.6 kcal/mol, Ea = 77.3 ± 0.6 kcal/mol  (loss of water)
  CSCC(C)C(=O)Cl   ΔE = 3.6 ± 0.6 kcal/mol, Ea = 85.0 ± 0.6 kcal/mol
  CCCSCC(=O)Cl   ΔE = 4.9 ± 0.6 kcal/mol, Ea = 87.9 ± 0.6 kcal/mol
NCSN1CC1
  C=N.SN1CC1   ΔE = 25.9 ± 0.4 kcal/mol, Ea = 48.4 ± 0.4 kcal/mol
  C/C=N/SCN   ΔE = -23.8 ± 0.4 kcal/mol, Ea = 53.8 ± 2.1 kcal/mol
  C=CNSCN   ΔE = -16.3 ± 0.4 kcal/mol, Ea = 57.4 ± 0.4 kcal/mol
  C1CNSCN1   ΔE = -25.4 ± 0.4 kcal/mol, Ea = 57.6 ± 0.5 kcal/mol
C[SiH2]C(C)(C)OC(N)=O
  C=C(C)[SiH2]C.NC(=O)O   ΔE = 14.0 ± 0.6 kcal/mol, Ea = 44.7 ± 0.6 kcal/mol
  C[Si@H]1O[C@H](N)OC1(C)C   ΔE = -10.9 ± 0.6 kcal/mol, Ea = 45.4 ± 0.6 kcal/mol
  C[Si@H]1O[C@@H](N)OC1(C)C   ΔE = -11.4 ± 0.6 kcal/mol, Ea = 46.7 ± 0.7 kcal/mol
  C[SiH2]C(C)(C)OC(=N)O   ΔE = 22.5 ± 0.6 kcal/mol, Ea = 53.2 ± 0.6 kcal/mol  ([1,3] hydrogen shift)
  C[SiH](N)C(C)(C)OC=O   ΔE = -11.3 ± 0.6 kcal/mol, Ea = 55.1 ± 0.6 kcal/mol
  C[SiH2]C(C)(C)O.N=C=O   ΔE = 24.9 ± 0.6 kcal/mol, Ea = 55.9 ± 0.6 kcal/mol  (loss of isocyanic acid)
  C[SiH]=C(C)C.NC(=O)O   ΔE = 33.7 ± 0.6 kcal/mol, Ea = 62.6 ± 0.6 kcal/mol
C=C(CC)C(C)(C)[SiH2]C
  CCC(C[SiH2]C)=C(C)C   ΔE = -3.9 ± 0.6 kcal/mol, Ea = 48.1 ± 0.6 kcal/mol  ([1,3] shift of a group)
  CC/C(C)=C(\C)C[SiH2]C   ΔE = -3.9 ± 0.6 kcal/mol, Ea = 84.7 ± 2.1 kcal/mol
  C=C(CC)[SiH](C)C(C)C   ΔE = -6.9 ± 0.6 kcal/mol, Ea = 97.0 ± 0.6 kcal/mol
  CCC1CC[SiH2]C1(C)C   ΔE = -10.6 ± 0.6 kcal/mol, Ea = 103.7 ± 0.7 kcal/mol